Calculated relative energies of isomers, kJ/mol (electronic energies, gas phase; best shapes found; ±2 kJ/mol)

O=C(C#CBr)N1OCSC1=O < O=CN(OC=S)C(=O)C#CBr < O=C=C=C(Br)OC1=NOCS1 < O=C1C(Br)=C1OC1=NOCS1
0, 36, 58, 107

---

CC1(C)CCS[SiH]1N < CCC(C)(C)[Si](N)=S < C=CC(C)(C)[SiH](N)S < C=C(C)[SiH](N)SCC < CC(C)CCS[SiH]=N < CC(C)(CC=S)[SiH2]N
0, 2, 63, 73, 177, 184

---

Cl[C@@H]1C[C@@H]2SC[C@H]1S2 < S[C@@H]1CSC=C[C@H]1Cl < S[C@@H]1C[C@@H](Cl)C=CS1 < SC[C@H]1SC=C[C@H]1Cl < Cl[C@H]1C[C@@H]2S[C@@H]2CS1 < C=CC(Cl)CC(=S)S < ClC1C[CH-][S+]2SCC12
0, 37, 42, 48, 57, 101, 163

---

C=C1CCSCC1S < SC1CSCC12CC2 < CSCC1(C=S)CC1 < C=C(S)C1(CS)CC1 < S=CCSCC1CC1
0, 37, 100, 102, 115